Calculated barriers (gas phase, no zero-point energy; closed-shell steps only; machine-learned potential)

reactant: C=C(C)/C=C/[CH:1]([NH2:2])[OH:3]
product: C=C(C)/C=C/[CH:1]=[O:3].[NH3:2]
bonds: broken C1–N2, O3–H4; formed N2–H4
barrier: 44.8 ± 0.6 kcal/mol

reactant: C=C(C)/C=C/[CH:1]([NH2:2])[OH:3]
product: C=C(C)/C=C/[CH:1]=[NH:2].[OH2:3]
bonds: broken C1–O3, N2–H4; formed O3–H4
barrier: 54.0 ± 0.6 kcal/mol

reactant: C=C(C)/[CH:1]=[CH:2]/C(O)[NH2:3]
product: C=C(C)[CH2:1][C@H:2]1[C@@H](O)[NH:3]1
bonds: broken N3–H4; formed C1–H4, C2–N3
barrier: 78.9 ± 0.6 kcal/mol

---

reactant: CC(=[CH2:1])[O:2][CH:3]1CC1=[NH:4]
product: CC([CH2:1][NH:4]C1=[CH:3]C1)=[O:2]
bonds: broken O2–C3; formed C1–N4
barrier: 48.0 ± 0.6 kcal/mol

reactant: CC(=[CH2:1])[O:2][CH:3]1C(=N)[CH2:4]1
product: CC([CH3:1])=[O:2].N=C1[CH:3]=[CH:4]1
bonds: broken O2–C3, C4–H5; formed C1–H5
barrier: 48.9 ± 0.6 kcal/mol

reactant: C=C(C)O[CH:1]1C[C:2]1=[NH:3]
product: C=C(C)O[CH2:1]C[C:2]#[N:3]
bonds: broken C1–C2, N3–H4; formed C1–H4
barrier: 75.5 ± 0.6 kcal/mol

---

reactant: FC[C:2](CS)([CH3:1])[CH2:3][Cl:4]
product: FC[C:2](CS)([CH2:3][CH3:1])[Cl:4]
bonds: broken C1–C2, C3–Cl4; formed C1–C3, C2–Cl4
barrier: 73.3 ± 0.6 kcal/mol

reactant: C[C:1](CF)(CCl)[CH2:2][SH:3]
product: C[CH:1](CF)CCl.[CH2:2]=[S:3]
bonds: broken C1–C2, S3–H4; formed C1–H4
barrier: 85.3 ± 0.6 kcal/mol

reactant: C[C:1](CS)([CH2:2][F:3])[CH2:4]Cl
product: C[C:1](CS)([CH2:2][CH2:4]Cl)[F:3]
bonds: broken C1–C4, C2–F3; formed C1–F3, C2–C4
barrier: 87.2 ± 0.6 kcal/mol

reactant: C[C:1](CS)([CH2:2]F)[CH2:3]Cl
product: C/[C:1](CS)=[CH:3]/Cl.F[CH3:2]
bonds: broken C1–C2, C3–H4; formed C2–H4
barrier: 93.6 ± 2.1 kcal/mol

reactant: C[C:1](CF)([CH2:2][SH:3])[CH2:4]Cl
product: C[C:1](CF)([CH2:2][CH2:4]Cl)[SH:3]
bonds: broken C1–C4, C2–S3; formed C1–S3, C2–C4
barrier: 94.2 ± 0.6 kcal/mol

reactant: C[C:1](CS)([CH2:2]F)[CH2:3]Cl
product: C/[C:1](CS)=[CH:2]/F.Cl[CH3:3]
bonds: broken C1–C3, C2–H4; formed C3–H4
barrier: 114.5 ± 0.6 kcal/mol